Computed activation energies (electronic energies, gas phase; relative to separate molecules; closed-shell steps only)

C#CC(C)(F)C(=C=O)C(=O)F

| product | barrier (kcal/mol) | kind |
|---|---|---|
| CC(F)=C=COC(F)=C=C=O | 55.7 ± 0.8 | [3,3] sigmatropic shift |
| C#CC(=C)C(=C=O)C(=O)F.F | 61.1 ± 0.8 | loss of hydrogen fluoride |
| CC(F)=C=COC#CC(=O)F | 62.8 ± 0.8 | [3,3] sigmatropic shift |
| CC1=C(C(=O)F)C(=O)C=C1F | 64.9 ± 0.8 |  |
| C#CC(=C)F.O=C=C=C(O)F | 71.0 ± 0.8 |  |
| C#C[C@]1(F)CC(=O)[C@@H]1C(=O)F | 87.5 ± 0.8 |  |


C=N[C@H](N)[C@H](C)N

| product | barrier (kcal/mol) | kind |
|---|---|---|
| C/N=C/N.CC=N | 51.1 ± 0.5 |  |
| C[C@@H]1NCN[C@@H]1N | 54.8 ± 0.5 |  |
| C/N=C/N.C=CN | 56.9 ± 0.5 |  |
| C=N.CC(N)C=N | 58.4 ± 0.5 |  |
| C/C(N)=C/N.C=N | 69.9 ± 0.5 |  |


C=CC1(C)COCNO1

| product | barrier (kcal/mol) | kind |
|---|---|---|
| C=CC1(C)COC[NH+]1[O-] | 50.9 ± 2.1 | [1,2] shift of a group |
| C=CC(C)(O)COC=N | 58.8 ± 2.1 |  |
| C=CC(C)(CO)ON=C | 64.8 ± 0.6 |  |
| C[C@H]1N2COC[C@@]1(C)O2 | 81.3 ± 0.6 |  |
| C=C=C(C)COCNO | 83.2 ± 0.7 |  |


O=N[C@H]1C[C@H]1CF

| product | barrier (kcal/mol) | kind |
|---|---|---|
| FCC1CC=NO1 | 29.8 ± 2.1 | [1,3] shift of a group |
| O/N=C/C/C=C\F | 50.2 ± 0.5 |  |
| C=CC(CF)N=O | 68.3 ± 2.2 |  |
| C=CC/C=[N+](/[O-])F | 73.6 ± 0.6 |  |


CCC(N)(CS)CCO

| product | barrier (kcal/mol) | kind |
|---|---|---|
| CC/C(=C/S)CCO.N | 66.3 ± 0.6 | loss of ammonia |
| C=CC(N)(CC)CS.O | 70.5 ± 0.6 | loss of water |
| C=S.CCC(N)CCO | 74.0 ± 0.7 |  |
| C/C=C(/CS)CCO.N | 76.6 ± 0.6 | loss of ammonia |
| CCC(=N)CCO.CS | 88.5 ± 0.6 | loss of methanethiol |
| CCC(=N)CS.CCO | 99.5 ± 0.6 | loss of ethanol |


CO/N=C(/N)O.COC(Cl)N=O

| product | barrier (kcal/mol) | kind |
|---|---|---|
| COC(Cl)N(O)N(OC)C(N)=O | 21.2 ± 0.8 | addition |
| CO/C(Cl)=N\O.CONC(=N)O | 21.2 ± 0.8 |  |
| COC(Cl)N(O)N(OC)C(=N)O | 22.2 ± 0.8 | addition |


CBC1=NOC=CC1C

| product | barrier (kcal/mol) | kind |
|---|---|---|
| CBN=C1[C@H](C)[C@@H]1C=O | 22.9 ± 0.6 |  |


O=C[C@H]1C[C@@H](NSCO)O1

| product | barrier (kcal/mol) | kind |
|---|---|---|
| OCS/N=C/C[C@H]1O[C@H]1O | 34.5 ± 0.7 |  |


CCC(C)C(=O)C(=O)CNC

| product | barrier (kcal/mol) | kind |
|---|---|---|
| C=CCC.CNCC(=O)C=O | 76.3 ± 0.8 |  |


CCO[C@H](C)[C@@H](O)F

| product | barrier (kcal/mol) | kind |
|---|---|---|
| CCOC(C)C=O.F | 45.2 ± 0.6 | loss of hydrogen fluoride |
| CCO/C(C)=C/O.F | 61.0 ± 0.6 | loss of hydrogen fluoride |
| C=CC(O)F.CCO | 68.4 ± 0.6 | loss of ethanol |
| C=C.C[C@@H](O)[C@@H](O)F | 69.1 ± 0.6 | loss of ethylene |
| C/C=C(\O)F.CCO | 82.3 ± 0.6 | loss of ethanol |
| CCO/C(C)=C\F.O | 85.1 ± 0.6 | loss of water |


C=C/N=C(\C)S.ClC1=NNN1Cl

| product | barrier (kcal/mol) | kind |
|---|---|---|
| C/C(S)=N\[C@H](C)[C@]1(Cl)N=NN1Cl | 24.5 ± 0.9 | addition |
| C/C(S)=N\C(CCl)N1NN=C1Cl | 37.5 ± 2.2 |  |
| CC(=[SH+])/N=C/CCl.ClC1=NN[N-]1 | 40.3 ± 2.2 | halogen transfer |


CC/C(=N/N)C(C)O

| product | barrier (kcal/mol) | kind |
|---|---|---|
| C.CC/C(=C/O)N=N | 69.6 ± 0.6 | loss of methane |
| C.CC/C(C=O)=N/N | 86.8 ± 0.6 | loss of methane |